Isomers by computed energy, kJ/mol (electronic energies, gas phase; best shapes found; from a machine-learned potential, ±3 kJ/mol)

CCC1CNC(CBr)=N1 < BrC[C@]12CC[C@H](CN1)N2 < CC/C(C)=N/C(=N)CBr < CCC1CN/C(=C\Br)N1 < CCC1C[NH2+]/C(=C/Br)[N-]1
0, 24, 43, 47, 222

---

C=C(N)/C=C(\N)OC < COC1(N)CC=C1N < CO[C@]1(N)[C@@H]2C[C@@]21N
0, 58, 152

---

CC1=N[C@H](O)C(C)(C)[C@H]1C < CC1=C(C)C(C)(C)C(O)N1 < CC(C)=C(C)C(C)NC=O < CC(=N)C(C)C(C)(C)C=O < C/C(N)=C(\C)C(C)(C)C=O
0, 13, 22, 47, 63

---

CCCC(=N)C(C)CN < CCC/C(N)=C(/C)CN < CCC[C@H](N)[C@]1(C)CN1 < CC/C=C(/[NH3+])[C-](C)CN
0, 16, 65, 252

---

O=C1OCC1c1ccncc1 < O=C=C(CO)c1ccncc1 < OC1=C(c2ccncc2)CO1
0, 53, 112

---

CNC(=N)C(O)C=N < CNC(N)(C=N)C=O < CNC([NH3+])([C-]=N)C=O
0, 52, 274